Substituent effects on [R]C=CC with nitrone ([3+2] cycloaddition), calculated (gas phase, no zero-point energy; relative to separate molecules; lowest routes found; ±0.6 kcal/mol)

R = acetamido: C/C=C/NC(C)=O.C=[N+](C)[O-] → CC(=O)N[C@@H]1ON(C)C[C@H]1C

barrier, kcal/mol
C/C=C/N.C=[N+](C)[O-] → C[C@@H]1CN(C)O[C@H]1N: 11.9
C/C=C/NC(C)=O.C=[N+](C)[O-] → CC(=O)N[C@@H]1ON(C)C[C@H]1C: 14.5
C=CC.C=[N+](C)[O-] → CC1CON(C)C1: 14.7
C/C=C/CC(=O)O.C=[N+](C)[O-] → C[C@@H]1CN(C)O[C@H]1CC(=O)O: 15.2
C=C/C=C/C.C=[N+](C)[O-] → C=C[C@@H]1ON(C)C[C@H]1C: 15.3